Calculated relative energies of isomers, kcal/mol (gas phase, no zero-point energy; best shapes found; ±0.6 kcal/mol)

| isomer | energy |
|---|---|
| NC(=O)C(N)(O)F | 0 |
| NC(=O)C([NH3+])([O-])F | 15 |
| N=C(O)C(N)(O)F | 15 |

---

| isomer | energy |
|---|---|
| NC(=S)Cc1cccs1 | 0 |
| N=C(S)Cc1cccs1 | 11 |
| NC(=S)/C=C1/C=CCS1 | 12 |
| S=C1CC2(C=CCS2)N1 | 26 |
| S=C1CC2(CC=CS2)N1 | 27 |
| N=C1CC2=CCC(S1)S2 | 44 |

---

| isomer | energy |
|---|---|
| C=CC(=N)C(=C)NCCO | 0 |
| C[C@@H]1N/C1=C1\C[C@@H](O)CN1 | 11 |
| CC1=NC/1=C(\C)NCCO | 30 |
| C=C1N/C1=C(/C)NCCO | 35 |
| CC1=C(C2(C)NCCO2)N1 | 41 |
| CC1=C(C2COCCN2)N1 | 47 |
| C=C(NCCO)C1=C(C)N1 | 49 |

---

| isomer | energy |
|---|---|
| CC(=O)NCC(N)=S | 0 |
| CC1(O)NCC(=S)N1 | 12 |
| C/C(O)=N\CC(N)=S | 14 |
| CC1=NCC(N)(S)O1 | 20 |
| C/C(O)=N/CC(=N)S | 26 |

---

| isomer | energy |
|---|---|
| OC1N=CCN1F | 0 |
| N=CCN(F)C=O | 2 |
| C=CNO/C=N/F | 50 |

---

| isomer | energy |
|---|---|
| C=C[Si](N)(N)CCC | 0 |
| C=C[Si](N)(CC)CN | 27 |
| CC[Si@@]1(N)CN[C@H]1C | 32 |
| CC[Si@@]1(N)CN[C@@H]1C | 33 |

---

| isomer | energy |
|---|---|
| C[C@H]1N[C@H](CN)C[C@H]1CO | 0 |
| C[C@@H](N)[C@H](CO)C/C=C/N | 7 |
| C[C@@H](N)[C@H](CO)CCC=N | 8 |

---

| isomer | energy |
|---|---|
| CC(=S)/C(C)=N/C(C)(C)Cl | 0 |
| C=C(S)/C(C)=N/C(C)(C)Cl | 2 |
| C=C1SC1(C)NC(C)(C)Cl | 11 |

---

| isomer | energy |
|---|---|
| CC[C@@H]1[C@@H](C)CN[C@@H]1O | 0 |
| CC[C@@H](C=O)[C@@H](C)CN | 8 |
| CC[C@H]1CONC[C@@H]1C | 38 |

---

| isomer | energy |
|---|---|
| C[C@@H](BN)[C@@H](C)SS | 0 |
| C[C@@H](S)S[C@@H](C)BN | 4 |
| CC(BN)C(C)[SH]=S | 20 |